Calculated barriers (gas phase, no zero-point energy; machine-learned potential)

reactant: CC[C@@]12C=C[C@@H]1[C@@H]2C
product: CCC1=CC=CC1C
barrier: 113 ± 9 kJ/mol

reactant: CC[C@@]12C=C[C@@H]1[C@@H]2C
product: C=CC1(CC)C=CC1
barrier: 198 ± 2 kJ/mol

reactant: CC[C@@]12C=C[C@@H]1[C@@H]2C
product: C=CC1CC=C1CC
barrier: 200 ± 2 kJ/mol

reactant: CC[C@@]12C=C[C@@H]1[C@@H]2C
product: C/C=C1\CC=C1CC
barrier: 247 ± 9 kJ/mol

* * *

reactant: CCC(=S)C(Cl)=C=C=O
product: CC1S/C1=C(\Cl)C=C=O
barrier: 178 ± 9 kJ/mol

reactant: CCC(=S)C(Cl)=C=C=O
product: CCC1=C(Cl)C(=O)[C]S1
barrier: 240 ± 3 kJ/mol

reactant: CCC(=S)C(Cl)=C=C=O
product: CC=C=S.O=CC#CCl
barrier: 318 ± 3 kJ/mol